Easiest reactions found, calculated (gas phase, electronic energies; relative to the pair in contact; products in contact; from a machine-learned potential, ±0.02 eV)

# C=C[O-].N#CCC=N

| product | barrier (eV) | reaction energy (eV) | kind |
|---|---|---|---|
| C=CO.N#C[CH-]C=N | 0.14 | -0.22 | hydrogen transfer between molecules |
| CC=O.N#C[CH-]C=N | 0.42 | -0.46 | hydrogen transfer between molecules |
| C=COC=N.[CH2-]C#N | 1.42 | 1.15 | substitution at carbon |
| C=COCC=N.[C-]#N | 1.83 | 0.69 | substitution at carbon |